Loss of acetic acid: 6 computed examples (electronic energies, gas phase; products apart; closed-shell steps only)

(barrier, reaction energy; eV)
CC(=O)OCS>>C=S.CC(=O)O  1.25 ± 0.02  0.77 ± 0.02
CC(=O)OCN>>C=N.CC(=O)O  1.26 ± 0.02  0.84 ± 0.02
C=CC(C)(C)OC(=C)O>>C=CC(=C)C.CC(=O)O  1.42 ± 0.02  -0.74 ± 0.02
CC(=O)NCOC(C)=O>>C=NC(C)=O.CC(=O)O  1.52 ± 0.03  1.19 ± 0.03
CCC(C)(ON)OC(C)=O>>C/C=C(/C)ON.CC(=O)O  1.55 ± 0.03  0.82 ± 0.03
CC(=O)OCC1CO1>>C=C1CO1.CC(=O)O  2.87 ± 0.01  0.91 ± 0.01